Calculated reaction energies (gas phase, no zero-point energy; reactants and products apart; closed-shell steps only)

reaction, reaction energy (kJ/mol)
O=C[C@@H]1CC[C@@H]1Br>>Br.O=CC1C=CC1  106 ± 2
O=C[C@@H]1CC[C@@H]1Br>>O/C=C\C/C=C/Br  27 ± 2
O=C[C@@H]1CC[C@@H]1Br>>CCC(Br)C=C=O  -22 ± 2
O=C[C@@H]1CC[C@@H]1Br>>O=C=CCCCBr  -18 ± 2
O=C[C@@H]1CC[C@@H]1Br>>C=CC(Br)/C=C\O  17 ± 2
O=C[C@@H]1CC[C@@H]1Br>>BrC1C=COCC1  -44 ± 2
O=C[C@@H]1CC[C@@H]1Br>>O/C=C1\CCC1Br  35 ± 2
C[SiH2]N=C1CC1>>C=C(C)/N=[SiH]/C  -21 ± 2
C[SiH2]N=C1CC1>>C=C.[C-]#[N+][SiH2]C  -15 ± 2
C[SiH2]N=C1CC1>>C[SiH2]NC1=CC1  42 ± 2
CCC(O)(CF)C(C)(N)N>>CCC(O)(CF)C(C)=N.N  39 ± 3
CCC(O)(CF)C(C)(N)N>>[CH2-][C@@](N)([NH3+])[C@](O)(CC)CF  270 ± 3
CCC(O)(CF)C(C)(N)N>>CC/C(=C\F)C(C)(N)N.O  65 ± 3
CCC(O)(CF)C(C)(N)N>>CC.CC(N)(N)C(=O)CF  61 ± 3
CCC(O)(CF)C(C)(N)N>>CCC(=O)C(C)(N)N.CF  50 ± 3
CCC/C=C(\C)N(C)S>>CCCC/C(C)=[N+](\C)[S-]  -23 ± 3
CCC/C=C(\C)N(C)S>>CCC/C=C(C)/[SH]=N/C  162 ± 3
C/C=C(\CN(C)C=O)C(C)C>>C=C(CC)C(C)C.CN=C=O  44 ± 3
C=C1ONC1=C=S.N1=C(C2=NN2)N1>>C=C1ONC12C(=S)N2C(=N)C1=NN1  -279 ± 4
C=C1ONC1=C=S.N1=C(C2=NN2)N1>>N=C(C1=NN1)N1CC12ONC2=C=S  -255 ± 4
C=C1ONC1=C=S.N1=C(C2=NN2)N1>>[C]1SN2N/C2=C2\NN2CC2=C1NO2  -37 ± 4
C=C1ONC1=C=S.N1=C(C2=NN2)N1>>CC1(N2N=C2C2=NN2)ONC1=C=S  -111 ± 4